Calculated reaction path (electronic energies, gas phase; from a machine-learned potential, ±5 kJ/mol)

C=C1N(N)P1C → C=P/C(C)=N/N

13
reactant, positions in Å
C -0.43 -0.33 2.09
C -0.08 -0.14 0.82
N -0.34 0.77 -0.20
N -0.23 2.15 0.15
P 1.09 -0.31 -0.52
C 0.30 -1.51 -1.65
H -0.00 -1.13 2.66
H -1.17 0.31 2.54
H -0.31 2.67 -0.71
H 0.69 2.33 0.55
H 0.55 -1.26 -2.68
H 0.68 -2.51 -1.43
H -0.78 -1.51 -1.52

13
transition state, 204 kJ/mol above the reactant
C -0.03 -0.51 0.90
C 0.33 0.49 -0.13
N -0.17 1.66 -0.31
N -1.11 2.07 0.64
P 1.61 -0.23 -1.23
C 0.62 -1.69 -1.32
H 0.79 -0.99 1.43
H -0.93 -0.35 1.50
H -1.18 3.08 0.57
H -0.86 1.81 1.58
H 1.10 -2.62 -1.62
H 0.14 -1.62 -0.13
H -0.36 -1.56 -1.77

13
product, -69 kJ/mol relative to the reactant
C -0.69 -0.46 0.68
C 0.14 0.35 -0.27
N 0.27 1.64 -0.15
N -0.40 2.25 0.87
P 1.07 -0.25 -1.70
C 0.96 -1.90 -1.62
H -0.24 -0.47 1.67
H -1.69 -0.02 0.76
H 0.01 3.15 1.06
H -0.53 1.70 1.71
H 1.46 -2.48 -2.38
H -0.80 -1.49 0.35
H 0.44 -2.48 -0.86

Bond lengths, start to saddle to product (Å; atoms in order): N3–P5 1.82, 2.75, 2.57; C6–H12 1.09, 1.28, 2.67; C1–H12 4.29, 1.53, 1.08